Computed reactions and their energies (gas phase, electronic energies; relative to separate molecules; closed-shell steps only; from a machine-learned potential, ±2 kJ/mol)

**CC(=N)N(C)C.P**

| product | reaction energy (kJ/mol) |
|---|---|
| CC(NP)N(C)C | -37 |